Addition: 15 computed examples (gas phase, electronic energies; relative to separate molecules; closed-shell steps only; from a machine-learned potential)

barrier in kcal/mol
C#CCC(C)O.O=C1CNO1>>C[C@H](O)C=C=CO[C@@H]1CNO1  58.4 ± 0.8
C/C=C(\O)SS.C=CC1=CN1>>C=CC1=N[C@H]1[C@@](O)(CC)SS  13.0 ± 0.8
O=C=O.[N-]=[N+]=N>>[N-]=[N+]=NOC=O  98.6 ± 0.4
CC/C=C(/C)Br.S=C=C1C=CO1>>C=C(Br)C(CC)S/C=C1\C=CO1  14.8 ± 0.8
C1=NC=NCN1.CN(C)OCF>>CN(C)O[C@H](F)[C@@H]1N=CNCN1  60.1 ± 0.8
C=CC(Cl)PO.C=CCCBr>>C[C@H](C/C=C/CBr)[C@H](Cl)PO  35.1 ± 0.8
C=CC(S)NC.NC(=S)C(=O)O>>CNC(S)CCOC(=O)C(N)=S  34.2 ± 0.8
C=C=CC(C)S.CC(C)N=C=N>>CC(C)=NC(=N)C/C=C/C(C)S  36.5 ± 0.8
CCC1(N)C=C1.N#CCC(N)=S>>CC[C@]1(N)C[C@@H]1NC(=S)CC#N  60.5 ± 0.8
FC1=C[C@H]2O[C@@H]12.N=C=C=CC=O>>N#C/C(=C\C=O)[C@]1(F)C[C@H]2O[C@H]21  6.8 ± 0.8
NO.O=C=O>>NOC(=O)O  46.5 ± 0.3
C=C=NB=O.CCCCF>>C=C=NB(O)CCCCF  48.2 ± 0.7
C=C=NB=O.CCCCF>>C=C=NB(O)C(CC)CF  48.6 ± 0.7
CO.O=C=O>>COC(=O)O  43.2 ± 0.2
N[Si@H]1[C@H]2C[C@H]21.O=C[S+]1[BH2-]C1>>OC(N[SiH]1C2CC21)[S+]1[BH2-]C1  42.2 ± 0.7